Calculated reactions, lowest barriers found (gas phase, no zero-point energy; products apart, ions in contact; closed-shell steps only)

C=CCCC(C=C)B(O)O

| product | barrier (eV) | reaction energy (eV) | kind |
|---|---|---|---|
| C=CCC/C=C\C.O=BO | 1.75 ± 0.03 | +1.04 ± 0.03 |  |
| CC1CC=C(B(O)O)CC1 | 1.97 ± 0.03 | -1.12 ± 0.03 |  |
| OB(O)C1CC=CCCC1 | 2.31 ± 0.03 | -0.74 ± 0.03 |  |
| C=CCCC1CCOB1O | 3.37 ± 0.03 | -0.25 ± 0.03 |  |
| C=CC(CC1CC1)B(O)O | 3.65 ± 0.09 | +0.37 ± 0.03 |  |
| C=C1[C@@H](C)CC[C@H]1B(O)O | 4.19 ± 0.03 | -0.98 ± 0.03 |  |

C[C@@H](Cl)C[C@H](O)ON

| product | barrier (eV) | reaction energy (eV) | kind |
|---|---|---|---|
| C/C=C/C(O)ON.Cl | 2.59 ± 0.02 | +0.96 ± 0.02 | loss of hydrogen chloride |
| CC(Cl)CC=O.NO | 2.78 ± 0.02 | +0.73 ± 0.02 |  |
| CC(Cl)/C=C\ON.O | 2.98 ± 0.02 | +0.96 ± 0.02 | loss of water |
| NOC(O)CCCCl | 3.31 ± 0.03 | +0.14 ± 0.02 |  |
| C[C@@H](CCl)[C@H](O)ON | 3.76 ± 0.03 | +0.10 ± 0.02 |  |

NC/C(CCl)=C(\N)F

| product | barrier (eV) | reaction energy (eV) | kind |
|---|---|---|---|
| C=C(C[NH3+])C(=N)F.[Cl-] | 0.84 ± 0.02 | -0.02 ± 0.02 | loss of chloride |
| C=C(CN)C(=N)F.Cl | 1.46 ± 0.02 | +0.45 ± 0.02 | loss of hydrogen chloride |
| N=C(F)/C(=C/N)CCl.[H][H] | 2.35 ± 0.02 | +0.78 ± 0.02 | loss of hydrogen |
| F.N=C=C(CN)CCl | 2.65 ± 0.02 | +1.03 ± 0.02 | loss of hydrogen fluoride |
| N=C(F)C(CN)CCl | 2.99 ± 0.02 | -0.14 ± 0.02 | [1,3] hydrogen shift |

C=C(C=O)/C(C)=C(\C)S

| product | barrier (eV) | reaction energy (eV) | kind |
|---|---|---|---|
| C=C(S)/C(C)=C(\C)C=O | 1.59 ± 0.03 | +0.07 ± 0.03 | [1,5] hydrogen shift |
| C=C(C=[OH+])/C(C)=C(\C)[S-] | 2.31 ± 0.09 | +1.82 ± 0.09 | [1,6] hydrogen shift |
| C=C(C=O)[C@@]1(C)C[C@@H]1S | 3.39 ± 0.03 | +0.37 ± 0.03 |  |
| C=C(C[O-])C(=C)C(C)=[SH+] | 3.48 ± 0.09 | +3.22 ± 0.09 | [1,4] hydrogen shift |

C=CCCC(C=C)CO

| product | barrier (eV) | reaction energy (eV) | kind |
|---|---|---|---|
| C=CCC/C=C/C.C=O | 1.94 ± 0.02 | +0.79 ± 0.02 | loss of formaldehyde |
| C=CCC/C=C\C.C=O | 1.98 ± 0.02 | +0.84 ± 0.02 | loss of formaldehyde |
| OCC1CC=CCCC1 | 2.16 ± 0.02 | -0.74 ± 0.02 |  |
| CC1CC=C(CO)CC1 | 2.20 ± 0.02 | -1.11 ± 0.02 |  |
| C=CC1CCCCOC1 | 2.76 ± 0.02 | -0.33 ± 0.02 |  |
| C=CCC[C@@H]1CO[C@H]1C | 3.06 ± 0.02 | +0.26 ± 0.02 |  |
| C=CCCC(=C)C=C.O | 3.11 ± 0.02 | +0.34 ± 0.02 | loss of water |
| C=CCCC1CCOC1 | 3.33 ± 0.02 | -0.35 ± 0.02 |  |
| C=C1[C@@H](CO)CC[C@H]1C | 3.98 ± 0.02 | -0.84 ± 0.02 |  |
| C=C[C@@H]1CC[C@H](C)[C@H]1O | 4.00 ± 0.02 | -0.88 ± 0.02 |  |
| C=CCCCC=C.C=O | 4.08 ± 0.02 | +0.89 ± 0.02 | loss of formaldehyde |
| C=C1CC[C@@H](CO)[C@@H]1C | 4.26 ± 0.02 | -0.83 ± 0.02 |  |
| C=C[C@@H]1CCCC[C@H]1O | 4.57 ± 0.02 | -1.01 ± 0.02 |  |

C=C[C@@H]1CO[C@H](N=[N+]=[N-])C1

| product | barrier (eV) | reaction energy (eV) | kind |
|---|---|---|---|
| C=CC1CN=COC1.N#N | 1.54 ± 0.03 | -2.35 ± 0.03 | loss of nitrogen |

C[Si](C)(C)C(Br)CCC(F)(F)F

| product | barrier (eV) | reaction energy (eV) | kind |
|---|---|---|---|
| CC(CCC(F)(F)F)[Si](C)(C)Br | 2.31 ± 0.04 | -1.11 ± 0.04 |  |
| Br.C[Si](C)(C)/C=C/CC(F)(F)F | 2.36 ± 0.04 | +0.91 ± 0.04 | loss of hydrogen bromide |
| C[Si](C)(C)C(Br)CC=C(F)F.F | 3.34 ± 0.04 | +1.41 ± 0.04 | loss of hydrogen fluoride |
| C.C[Si](C)=C(Br)CCC(F)(F)F | 3.96 ± 0.04 | +2.18 ± 0.04 | loss of methane |
| C.C=[Si](C)C(Br)CCC(F)(F)F | 4.12 ± 0.04 | +2.33 ± 0.04 | loss of methane |
| C[SiH](C)C.FC(F)(F)C/C=C/Br | 4.35 ± 0.04 | +1.57 ± 0.04 |  |

CC(=O)OCCC(Br)[N+](=O)[O-]

| product | barrier (eV) | reaction energy (eV) | kind |
|---|---|---|---|
| CC(=O)OC/C=C\Br.O=NO | 2.20 ± 0.03 | +0.72 ± 0.03 |  |
| CC(=O)[O-].O=[N+]1OCCC1Br | 2.71 ± 0.03 | +1.98 ± 0.03 |  |
| CC(=O)OCCC(Br)ON=O | 2.81 ± 0.03 | -0.10 ± 0.03 | [1,2] shift of a group |
| CC(=O)OCC/C(Br)=[N+](/[O-])O | 2.81 ± 0.03 | +0.59 ± 0.03 | [1,3] hydrogen shift |